Partners for CC(=O)O/C=C/CCl: lowest calculated barriers found (gas phase, no zero-point energy; reactants and products apart; ±0.04 eV)

barrier and reaction energy in eV
nitrone → CC(=O)O[C@H]1ON(C)C[C@@H]1CCl   0.77   -1.65
ethanol → CCOC(C)=O.O/C=C/CCl   1.55   -0.21
ozone → CC(=O)O[C@H]1OOO[C@@H]1CCl   0.17   -2.61
acetic acid → CC(=O)OC(CCCl)OC(C)=O   1.86   -0.76
nitric acid → CC(=O)O[C@H]1ON(O)O[C@@H]1CCl   1.41   -0.52
phenol → CC(=O)OC[C@H](CCl)[C@H]1C=CC=CC1=O   1.74   -0.29
formaldehyde oxide → CC(=O)O[C@H]1OOC[C@@H]1CCl   -0.09   -3.02
hydrogen chloride → CC(O)(Cl)O/C=C/CCl   1.21   0.22